Calculated barriers (electronic energies, gas phase; relative to separate molecules; from a machine-learned potential, ±3 kJ/mol)

Start: C=CC(F)C=S.ClC1=C=NCN1
→ C=C[C@H](F)[C@@H]1S[C@@]2(Cl)NCN=C12: Ea = -27 kJ/mol  ([2+2] cycloaddition)
→ C=C/C(F)=C\SC1(Cl)C=NCN1: Ea = 1 kJ/mol  (addition)
→ C=C/C(F)=C\SN1C=C(Cl)NC1: Ea = 7 kJ/mol  (addition)
Start: CN1SNCOC1(C)S
→ C=NSN(C)C(C)=O.S: Ea = 128 kJ/mol  (loss of hydrogen sulfide)
→ CC(=S)N(C)SNCO: Ea = 166 kJ/mol
→ CNSNCOC(C)=S: Ea = 186 kJ/mol
→ C=C1OCNSN1C.S: Ea = 285 kJ/mol  (loss of hydrogen sulfide)
Start: CC(C)(C(=O)N=C=O)C1=CC1
→ CC(C)=C1CC1C(=O)N=C=O: Ea = 120 kJ/mol  ([3,3] sigmatropic shift)
→ CC1(C)C(=O)N(C=O)C12C=C2: Ea = 260 kJ/mol
→ C=C(C)C1=CC1.O=C=NC=O: Ea = 268 kJ/mol
→ CC1(C)C(O)=NC(=O)C2=C1C2: Ea = 346 kJ/mol
Start: CC1OC(=O)P1.Cc1ccoc1C
→ CC1OC(O)=P1.Cc1ccoc1C: Ea = 216 kJ/mol  (hydrogen shift, carried by another molecule)
→ CC1=CCO[C@]1(C)C[C@@H]1OC(=O)P1: Ea = 262 kJ/mol  (addition)
→ CC1=C[C@H](C[C@@H]2OC(=O)P2)O[C@H]1C: Ea = 268 kJ/mol  (addition)